Lowest calculated barriers found (gas phase, electronic energies; relative to separate molecules; ±3 kJ/mol)

Start: CP(C)CN.NC(=O)/N=C/F
  CP(C)CNC(F)/N=C(/N)O   energy change -59 kJ/mol   activation energy 18 kJ/mol  (addition)
  CP(C)[C@H](N)[C@H](F)/N=C(/N)O   energy change -53 kJ/mol   activation energy 193 kJ/mol  (addition)
  CP(CN)CC(F)/N=C(/N)O   energy change -34 kJ/mol   activation energy 202 kJ/mol  (addition)
  CP(CN)CO/C(N)=N\CF   energy change 54 kJ/mol   activation energy 306 kJ/mol  (addition)